Calculated reactions, lowest barriers found (gas phase, electronic energies; products apart; closed-shell steps only; ±4 kJ/mol)

COc1ccc(C/C(CN)=N/O)cc1

| product | barrier (kJ/mol) | reaction energy (kJ/mol) |
|---|---|---|
| COc1ccc(CC#N)cc1.NCO | 362 | -84 |